Isomers, calculated energies in kcal/mol (gas phase, electronic energies; best shapes found)

C[C@]1(O)CC(=O)N[C@@H](O)C1 < C[C@]1(O)CC(O)=N[C@@H](O)C1 < CC(C)(O)CC(O)N=C=O < CC(O)(CC=O)CC(=N)O < C[C@@]12C[C@H](O)N[C@@](O)(C1)O2
0, 11 ± 1, 16 ± 1, 25 ± 1, 31 ± 1

---

C[SiH](NCF)C(C)(C)O < C[SiH2]N(CF)C(C)(C)O < C[SiH2]N(CF)CC(C)O < [CH2-][SiH2][NH+](CF)C(C)(C)O
0, 5 ± 1, 10 ± 1, 66 ± 1

---

C=CC#CCC(=C)C=O < C=C1CC2=C=CCOC12 < C1=C2C[C@]34C[C@@]23[C@H]4OC1
0, 34 ± 1, 51 ± 1

---

CC1(C)CNCO1 < COC(C)(C)C=N < CC1(C)OCC1N
0, 13 ± 1, 14 ± 1

---

CC(=O)N(N)C(C)=O < C=C(O)N(N)C(C)=O < CC(=O)N1NC1(C)O < CC(=O)/N=C(\C)ON
0, 22 ± 1, 29 ± 1, 31 ± 1

---

O=CC1=CN(CO)CO1 ≈ O/C=N/CC1=COCO1 < OC/N=C/C1=COCO1 < OC/N=C/[C-]1COC=[O+]1
0, 0, 9 ± 1, 46 ± 2

---

O=C=CCC(=O)/N=C(/F)Cl < O=C1CC1C(=O)/N=C(/F)Cl < C=C=COC(F)(Cl)N=C=O < O=C1CC1C(=O)/N=C(\F)Cl < O=C=NC(F)(Cl)OC1=CC1
0, 17 ± 1, 19 ± 1, 20 ± 1, 39 ± 1

---

CC[C@]1(Br)SC(=O)[C@]1(O)S ≈ CCC(Br)SC(=O)C(O)=S < CC[C@@](S)(Br)[C@@]1(O)SC1=O < CC[C@]1(Br)S[C@]2(O)S[C@@]21O
0, 0, 14 ± 1, 23 ± 1

---

O=C1OCCN/C1=C/O < O=CC1=C(O)OCCN1 < C=N/C(=C/O)C(=O)OC
0, 7 ± 1, 12 ± 1

---

Cc1c(N)cn(C=N)c1C < CC1=C(C)N(C=N)CC1=N < C/C(C#N)=C(\C)N(C)C=N < CC(=N\C=N)/C(C)=C1\CN1
0, 4 ± 1, 16 ± 1, 56 ± 1